Easiest reactions found, calculated (electronic energies, gas phase; reactants and products apart; closed-shell steps only; ±0.03 eV)

From FCCc1ccncc1
* C=Cc1ccncc1.F, Ea = 2.65 eV   energy change 0.47 eV  (loss of hydrogen fluoride)
* FC1C=NC=CC12CC2, Ea = 3.89 eV   energy change 1.70 eV
* FCC=C1C=CNC=C1, Ea = 4.65 eV   energy change 0.84 eV  ([1,5] hydrogen shift)


From CC(=O)CC(=O)O/N=C/S(C)=O
* CC(=O)CC(=O)O.CS(=O)C#N, Ea = 1.40 eV   energy change -1.25 eV
* C/C(O)=C\C(=O)O/N=C/S(C)=O, Ea = 2.51 eV   energy change 0.17 eV  ([1,3] hydrogen shift)


From CC1C=CC=N1.NC#CC(O)O
* C[C@@H]1C[C@H](C(=C=N)C(O)O)C=N1, Ea = 1.23 eV   energy change -1.50 eV  (addition)


From N=C1CC[C@@H]2OC[C@H]12
* C=O.N=C1C=CCC1, Ea = 2.59 eV   energy change 0.34 eV  (retro-[2+2] cycloaddition)
* N=C1CC=CC1CO, Ea = 2.77 eV   energy change -0.37 eV
* NC1=CC[C@@H]2OC[C@H]12, Ea = 3.16 eV   energy change 0.08 eV  ([1,3] hydrogen shift)
* NC1=C2COC2CC1, Ea = 3.20 eV   energy change 0.80 eV  ([1,3] hydrogen shift)
* CC[C@@H]1OC[C@@H]1C#N, Ea = 4.09 eV   energy change -0.01 eV
* N#CCCC1CCO1, Ea = 4.09 eV   energy change -0.04 eV